Isomers, calculated energies in kJ/mol (gas phase, no zero-point energy; best shapes found; machine-learned potential, ±3 kJ/mol)

isomer,energy
CN(C#N)C(F)C=C=C=O,0
C=NC(F)C=C=COC#N,79
C/N=C/C(F)C#COC#N,159
CN([C]F)C=C=COC#N,191
CN1[C@@H](F)[C@@H]1C#COC#N,208

isomer,energy
N=Nc1nc(C=O)ccc1S,0
N/N=C1/N=C(C=O)C=C=C1S,250
NN=C=N/C(C=O)=C\C#CS,264
[NH2+]=NC1N=C(C=O)C=C=C1[S-],362